Calculated reaction energies (gas phase, no zero-point energy; products apart, ions in contact; closed-shell steps only; from a machine-learned potential)

From CCC/C(C)=C\Cl
→ C=C.C=C(C)CCl: reaction energy +27 ± 1 kcal/mol
→ CC1=CCCC1.Cl: reaction energy +1 ± 1 kcal/mol
→ CC1=CC(C)C1.Cl: reaction energy +24 ± 1 kcal/mol
→ C/C=C(/Cl)CCC: reaction energy 0 ± 1 kcal/mol

---

From N=C([O-])CC1CCC1
→ NC(=O)CC1[CH-]CC1: reaction energy +34 ± 1 kcal/mol
→ NC(=O)C[C-]1CCC1: reaction energy +34 ± 1 kcal/mol
→ [CH2-]CC1CNC(=O)C1: reaction energy +27 ± 1 kcal/mol
→ C1=CCC1.C=C(N)[O-]: reaction energy +38 ± 1 kcal/mol
→ N/C([O-])=C/C1CCC1: reaction energy +12 ± 1 kcal/mol
→ [CH2-]CCC1CC(=O)N1: reaction energy +47 ± 1 kcal/mol
→ C=C.C=CCC(=N)[O-]: reaction energy +18 ± 1 kcal/mol
→ O=C1C[CH-]CCCN1: reaction energy +29 ± 1 kcal/mol
→ C=CCC[CH2-].N=C=O: reaction energy +57 ± 1 kcal/mol

---

From O=CCC(F)N=O
→ OC1CC(F)=NO1: reaction energy -24 ± 1 kcal/mol
→ O=[NH+]C(F)/C=C\[O-]: reaction energy +25 ± 1 kcal/mol
→ O=[NH+]C(F)/C=C/[O-]: reaction energy +26 ± 2 kcal/mol
→ ON1OC=CC1F: reaction energy +17 ± 1 kcal/mol
→ F.O=C/C=C/N=O: reaction energy +10 ± 1 kcal/mol
→ O=CC/C(F)=N\O: reaction energy -17 ± 1 kcal/mol
→ O=NC(F)/C=C/O: reaction energy +6 ± 1 kcal/mol
→ O=NC(F)/C=C\O: reaction energy +5 ± 1 kcal/mol